[1,5] hydrogen shift, calculated (gas phase, no zero-point energy; closed-shell steps only; from a machine-learned potential, ±2 kJ/mol)

barrier in kJ/mol
- CC(C)(C#N)C[OH2+] → CC(C)(C#[NH+])CO: 55
- CC1=CCN=C1S → CC1=C(S)N=CC1: 135
- C=C(N)/C(C)=N/CO → C/C(N)=C(C)/N=C/O: 350
- NC1=C(O)C(=O)CC1 → N=C1CCC(O)=C1O: 404